Calculated start, saddle point and product (electronic energies, gas phase; from a machine-learned potential, ±3 kJ/mol)

CC1(C)CC(NN)O1 → CC(C)(O)C/C=[NH+]\[NH-]

Start (Å)
C -1.8 -1.4 0.4
C -0.5 -0.6 0.4
C 0.4 -1.0 1.5
C -0.7 0.9 0.2
C -0.2 0.7 -1.2
N 0.9 1.5 -1.6
N 2.0 1.4 -0.7
O 0.1 -0.7 -0.9
H -2.5 -1.1 -0.4
H -2.3 -1.2 1.4
H -1.6 -2.4 0.3
H 1.3 -0.4 1.4
H -0.0 -0.9 2.5
H 0.7 -2.0 1.4
H -1.8 1.3 0.3
H -0.1 1.5 0.8
H -1.0 0.8 -2.0
H 1.2 1.2 -2.6
H 2.6 2.2 -0.9
H 2.5 0.5 -0.9

Saddle point (Å), 152 kJ/mol above the start
C -1.5 -1.5 0.2
C -0.2 -0.7 0.4
C 0.4 -1.0 1.7
C -0.6 0.8 0.3
C -0.5 1.1 -1.1
N 0.6 1.7 -1.7
N 1.8 1.5 -1.0
O 0.6 -0.8 -0.7
H -2.0 -1.3 -0.7
H -2.2 -1.4 1.0
H -1.2 -2.6 0.1
H 1.3 -0.4 1.9
H -0.2 -0.9 2.6
H 0.8 -2.1 1.7
H -1.6 1.1 0.7
H 0.1 1.4 0.9
H -1.3 1.0 -1.8
H 0.6 1.8 -2.7
H 2.5 1.8 -1.6
H 1.7 0.5 -0.8

Product (Å), 28 kJ/mol from the start
C -1.3 -1.6 0.0
C -0.1 -0.7 0.4
C 0.3 -1.0 1.9
C -0.5 0.8 0.3
C -0.6 1.3 -1.0
N 0.4 1.7 -1.7
N 1.7 1.6 -1.3
O 1.0 -1.0 -0.4
H -1.6 -1.3 -1.0
H -2.1 -1.4 0.7
H -1.0 -2.6 0.1
H 1.2 -0.4 2.1
H -0.5 -0.8 2.6
H 0.6 -2.0 2.0
H -1.4 1.0 0.9
H 0.3 1.4 0.8
H -1.6 1.4 -1.5
H 0.3 2.1 -2.6
H 2.3 2.0 -2.0
H 1.5 -0.2 -0.6

Changing bonds at start, saddle and product (Å; atoms numbered as listed): C5–O8 1.45, 2.26, 2.87; N7–H20 1.01, 1.07, 1.94; O8–H20 2.71, 1.67, 0.97


CSC[C@@H](F)[C@H]1C[C@H](N)O1 → C=CN.CSCC(F)C=O (retro-[2+2] cycloaddition)

Start (Å)
C -0.3 -3.7 -0.7
S 0.3 -2.4 -1.9
C 0.3 -1.0 -0.8
C -1.0 -0.3 -0.6
F -1.8 -1.2 0.2
C -1.0 1.0 0.1
C -0.1 1.1 1.4
C 0.8 2.0 0.5
N 1.2 3.2 1.1
O -0.1 2.0 -0.6
H 0.4 -3.7 0.2
H -1.3 -3.5 -0.4
H -0.2 -4.6 -1.2
H 1.0 -0.2 -1.4
H 0.8 -1.2 0.1
H -1.5 -0.2 -1.6
H -2.0 1.4 0.2
H -0.6 1.7 2.2
H 0.2 0.2 1.8
H 1.7 1.4 0.3
H 0.3 3.8 1.3
H 1.8 3.7 0.4

Saddle point (Å), 166 kJ/mol above the start
C -0.2 -3.5 -1.0
S 0.4 -2.2 -2.0
C 0.3 -0.8 -0.9
C -1.0 -0.3 -0.5
F -1.6 -1.2 0.4
C -1.1 1.1 0.1
C -0.2 1.1 1.5
C 1.0 1.7 1.0
N 1.3 2.9 1.0
O -0.5 2.0 -0.7
H 0.4 -3.6 -0.1
H -1.2 -3.4 -0.7
H -0.1 -4.4 -1.5
H 0.8 0.1 -1.5
H 0.9 -1.0 -0.0
H -1.7 -0.3 -1.4
H -2.1 1.3 0.3
H -0.7 1.8 2.1
H -0.2 0.2 1.9
H 1.8 1.0 0.6
H 0.5 3.6 1.2
H 2.1 3.3 0.6

Product (Å), 35 kJ/mol from the start
C -0.2 -3.2 -1.2
S 0.2 -1.8 -2.3
C 0.0 -0.4 -1.2
C -1.4 0.0 -1.0
F -2.1 -1.0 -0.3
C -1.5 1.3 -0.2
C 0.3 0.8 2.4
C 1.4 1.2 1.7
N 1.7 2.4 1.1
O -0.9 2.3 -0.5
H 0.5 -3.1 -0.3
H -1.2 -3.2 -0.9
H 0.1 -4.1 -1.7
H 0.5 0.4 -1.7
H 0.5 -0.6 -0.3
H -1.9 0.1 -2.0
H -2.2 1.3 0.7
H -0.5 1.5 2.5
H 0.3 -0.1 2.9
H 2.3 0.5 1.7
H 0.8 2.9 0.8
H 2.4 2.3 0.3

Changing bonds at start, saddle and product (Å; atoms numbered as listed): C6–C7 1.53, 1.62, 3.25; C8–O10 1.47, 2.36, 3.47